Computed activation energies (gas phase, electronic energies; ±0.6 kcal/mol)

**C/C=N/[C@@](C)(O)[C@@H](C)F**

| product | barrier (kcal/mol) | kind |
|---|---|---|
| CC(=O)C(C)F.CC=N | 42.7 |  |
| C=CC(C)(O)/N=C/C.F | 58.0 | loss of hydrogen fluoride |
| C=CF.CC/N=C(/C)O | 62.4 |  |
| C=CF.CC/N=C(\C)O | 62.9 |  |
| C=C(/N=C/C)C(C)F.O | 65.5 | loss of water |
| C/C(=N\[C@@H](C)O)[C@@H](C)F | 67.0 | [1,3] shift of a group |